Isomers by computed energy, kcal/mol (gas phase, no zero-point energy; best shapes found; machine-learned potential)

C=C1CCC(C)C1=O < C/C=C/CC(C)=C=O < C[C@@H]1C(=O)[C@@]2(C)C[C@@H]12 < C=C[C@@H]1C[C@]1(C)C=O < CC(=C=O)[C@@H]1C[C@H]1C < CC1=C(O)[C@@]2(C)C[C@@H]12
0.0, 24.0 ± 0.3, 24.4 ± 0.3, 27.5 ± 0.3, 29.7 ± 0.3, 50.1 ± 0.3

---

S=CC1=N[C@@H]2CC[C@@H]3[C@H]1[C@@H]32 < [S-]C=C=[N+]=C1CC[C@@H]2C[C@H]12 < S=C=C=N[C@@H]1CC[C@@H]2C[C@@H]21
0.0, 40.1 ± 2.1, 40.6 ± 2.1

---

NOC1CCCO1 < NO/C=C/CCO < NOCC1CCO1
0.0, 16.5 ± 0.5, 28.1 ± 0.5

---

C=CC=C=CC(=O)N=O < O=NC(=O)C#CC1CC1 < O=NC(=O)/C=C1/[C@H]2C[C@@H]12 < O=NC1=C=C=CCCO1 < O=NC(O)=C=C1[C@H]2C[C@@H]12 < O=[NH+]C([O-])=C=C=C1CC1
0.0, 11.0 ± 2.1, 16.3 ± 2.1, 34.5 ± 2.1, 36.6 ± 2.1, 37.2 ± 2.1

---

C[Si@@H](C(S)S)[C@@H]1NOC1=O < C[SiH](C(=C=O)NO)C(S)S < C[SiH](C1=C(O)ON1)C(S)S
0.0, 13.0 ± 0.7, 26.9 ± 0.7

---

CC1(S)C=COCC1 < CC1=CC(S)OCC1 < C[C@@]12CCOC[C@@H]1S2 < C[C@@H]1C=COC[C@@H]1S < SCC1C=COCC1 < C[C@@]1(S)CC[C@H]1C=O < C=CC(C)(S)CC=O < CCO/C=C\C(C)=S < C=CC(C)(S)/C=C\O < C=COCCC(C)=S
0.0, 1.5 ± 0.6, 2.1 ± 0.6, 2.3 ± 0.6, 2.8 ± 0.6, 8.9 ± 0.6, 9.4 ± 0.6, 13.9 ± 0.6, 14.4 ± 0.6, 18.3 ± 0.6